Calculated reactions, lowest barriers found (gas phase, electronic energies; reactants and products apart; closed-shell steps only)

Reactant: C=C=CCl.C=CO
Product: C/C(=C\Cl)CC=O
Barrier: 22.6 ± 0.5 kcal/mol
Reaction energy: -48.8 ± 0.5 kcal/mol

Reactant: C=C=CCl.C=CO
Product: O=CCC/C=C\Cl
Barrier: 26.0 ± 0.5 kcal/mol
Reaction energy: -46.7 ± 0.5 kcal/mol

Reactant: C=C=CCl.C=CO
Product: O=CCC/C=C/Cl
Barrier: 27.6 ± 0.5 kcal/mol
Reaction energy: -46.4 ± 0.5 kcal/mol

Reactant: C=C=CCl.C=CO
Product: C=CC(Cl)CC=O
Barrier: 31.0 ± 0.5 kcal/mol
Reaction energy: -46.1 ± 0.5 kcal/mol

Reactant: C=C=CCl.C=CO
Product: C#C[C@@H](Cl)[C@H](C)O
Barrier: 38.1 ± 0.5 kcal/mol
Reaction energy: -23.8 ± 0.5 kcal/mol

Reactant: C=C=CCl.C=CO
Product: CC(O)CC#CCl
Barrier: 39.3 ± 0.5 kcal/mol
Reaction energy: -20.7 ± 0.5 kcal/mol

Reactant: OCCOc1ccccc1
Product: C=CO.O=C1C=CC=CC1
Barrier: 63.0 ± 0.4 kcal/mol
Reaction energy: 30.8 ± 0.4 kcal/mol

Reactant: OCCOc1ccccc1
Product: C1=CCC2(C=C1)OCCO2
Barrier: 68.7 ± 0.4 kcal/mol
Reaction energy: 21.6 ± 0.4 kcal/mol

Reactant: OCCOc1ccccc1
Product: C=COc1ccccc1.O
Barrier: 75.4 ± 0.4 kcal/mol
Reaction energy: 12.0 ± 0.4 kcal/mol

Reactant: OCCOc1ccccc1
Product: C=O.COc1ccccc1
Barrier: 88.0 ± 0.5 kcal/mol
Reaction energy: 21.7 ± 0.4 kcal/mol

Reactant: OCCOc1ccccc1
Product: O=CCO.c1ccccc1
Barrier: 105.2 ± 0.6 kcal/mol
Reaction energy: 7.8 ± 0.4 kcal/mol

Reactant: OCCOc1ccccc1
Product: OCCOC1=C=CC=CC1
Barrier: 113.3 ± 0.4 kcal/mol
Reaction energy: 70.9 ± 0.5 kcal/mol

Reactant: C=C(N)/C(C)=C(/C)CCC
Product: C=C.C=C(C)C(C)C(=C)N
Barrier: 60.8 ± 0.7 kcal/mol
Reaction energy: 25.4 ± 0.7 kcal/mol

Reactant: C=C(N)/C(C)=C(/C)CCC
Product: CCC/C(C)=C(/C)C(C)=N
Barrier: 62.8 ± 0.7 kcal/mol
Reaction energy: -3.1 ± 0.7 kcal/mol

Reactant: C=C(N)/C(C)=C(/C)CCC
Product: CCC[C@@]1(C)CC(=N)[C@@H]1C
Barrier: 77.0 ± 0.7 kcal/mol
Reaction energy: -0.2 ± 0.7 kcal/mol

Reactant: C=C=COC(C)=O.C=P(C)(C)C
Product: C=C=C(OC(C)=O)P(C)(C)(C)C
Barrier: 14.0 ± 0.8 kcal/mol
Reaction energy: -1.4 ± 0.8 kcal/mol

Reactant: C=C=COC(C)=O.C=P(C)(C)C
Product: C=C1C(OC(C)=O)CP1(C)(C)C
Barrier: 18.0 ± 0.8 kcal/mol
Reaction energy: -27.6 ± 0.8 kcal/mol

Reactant: C=C=COC(C)=O.C=P(C)(C)C
Product: C=C=COCP(C)(C)(C)O[C]C
Barrier: 85.0 ± 2.2 kcal/mol
Reaction energy: 43.5 ± 0.8 kcal/mol

Reactant: C#CC(S)NC.O=C=CC1NO1
Product: CNC(S)=C=CC(=O)CC1NO1
Barrier: 35.7 ± 2.2 kcal/mol
Reaction energy: -38.9 ± 0.8 kcal/mol

Reactant: BO.C=C=CC1CO1
Product: C=C[C@@H](BO)[C@@H]1CO1
Barrier: 15.5 ± 0.6 kcal/mol
Reaction energy: -42.7 ± 0.6 kcal/mol

Reactant: BO.C=C=CC1CO1
Product: C=C(BO)CC1CO1
Barrier: 18.5 ± 0.6 kcal/mol
Reaction energy: -47.7 ± 0.6 kcal/mol

Reactant: N=C1OCC1Br.NNC=C1CC1
Product: N/N=C/C1([C@@]2(N)OC[C@@H]2Br)CC1
Barrier: 18.7 ± 0.8 kcal/mol
Reaction energy: -39.6 ± 0.8 kcal/mol

Reactant: N=C1OCC1Br.NNC=C1CC1
Product: N=C(C(Br)CO)N(N)C=C1CC1
Barrier: 37.4 ± 0.8 kcal/mol
Reaction energy: -28.8 ± 0.8 kcal/mol

Reactant: N=C1OCC1Br.NNC=C1CC1
Product: NN[C@@H](C1=CC1)[C@@]1(N)OC[C@@H]1Br
Barrier: 49.0 ± 0.8 kcal/mol
Reaction energy: -1.2 ± 0.8 kcal/mol

Reactant: C=C=CF.c1c[nH]cn1
Product: C=C1[C@@H](F)[C@@H]2C=N[C@H]1N2
Barrier: 24.9 ± 0.7 kcal/mol
Reaction energy: -19.2 ± 0.6 kcal/mol

Reactant: C=C=CF.c1c[nH]cn1
Product: C#C[C@@H](F)[C@@H]1CN=CN1
Barrier: 39.2 ± 0.6 kcal/mol
Reaction energy: -6.1 ± 0.6 kcal/mol

Reactant: C=C=CF.c1c[nH]cn1
Product: C#CC(F)C1NC=CN1
Barrier: 41.2 ± 0.6 kcal/mol
Reaction energy: 7.8 ± 0.6 kcal/mol

Reactant: C=C=CF.c1c[nH]cn1
Product: C=C[C@@H](F)[C@H]1C=NC=N1
Barrier: 45.9 ± 0.7 kcal/mol
Reaction energy: -24.6 ± 0.6 kcal/mol

Reactant: C=C=CF.c1c[nH]cn1
Product: C/C(=C\F)C1C=NC=N1
Barrier: 47.1 ± 0.7 kcal/mol
Reaction energy: -26.4 ± 0.6 kcal/mol

Reactant: C=C=CF.c1c[nH]cn1
Product: FC#CCC1CNC=N1
Barrier: 48.4 ± 0.6 kcal/mol
Reaction energy: 8.1 ± 0.6 kcal/mol

Reactant: C=C=CF.c1c[nH]cn1
Product: F/C=C/Cn1ccnc1
Barrier: 50.8 ± 0.6 kcal/mol
Reaction energy: -35.4 ± 0.6 kcal/mol

Reactant: C=C=CF.c1c[nH]cn1
Product: C=C=C(F)C1N=CCN1
Barrier: 55.5 ± 0.6 kcal/mol
Reaction energy: 2.8 ± 0.6 kcal/mol